Easiest reactions found, calculated (gas phase, no zero-point energy; reactants and products apart; closed-shell steps only)

reactant: C[C@H](O)[C@H](P)CP
product: C/C=C(\P)CP.O
reaction energy: 0.47 ± 0.02 eV
barrier: 2.87 ± 0.02 eV

reactant: C[C@H](O)[C@H](P)CP
product: C=CC(P)CP.O
reaction energy: 0.62 ± 0.02 eV
barrier: 2.98 ± 0.02 eV

reactant: C[C@H](O)[C@H](P)CP
product: C/C=C\CP.OP
reaction energy: 0.44 ± 0.02 eV
barrier: 3.22 ± 0.02 eV

reactant: C[C@H](O)[C@H](P)CP
product: C[C@@H](P)[C@@H](O)CP
reaction energy: -0.01 ± 0.02 eV
barrier: 3.62 ± 0.02 eV

reactant: C[C@H](O)[C@H](P)CP
product: C[C@@H](P)[C@H](C)OP
reaction energy: -0.30 ± 0.02 eV
barrier: 3.68 ± 0.02 eV

reactant: C[C@H](O)[C@H](P)CP
product: CC=O.PCCP
reaction energy: 0.58 ± 0.02 eV
barrier: 3.89 ± 0.02 eV


reactant: C=C1N=N/C1=C\NC
product: C=C=C=CNC.N#N
reaction energy: -1.61 ± 0.02 eV
barrier: 1.49 ± 0.09 eV

reactant: C=C1N=N/C1=C\NC
product: C=C1N=[NH+][C-]1/C=N/C
reaction energy: 0.76 ± 0.03 eV
barrier: 1.87 ± 0.03 eV

reactant: C=C1N=N/C1=C\NC
product: C=C=NN=C=CNC
reaction energy: 0.92 ± 0.02 eV
barrier: 2.12 ± 0.02 eV

reactant: C=C1N=N/C1=C\NC
product: C=C1NN=C1/C=N/C
reaction energy: -0.18 ± 0.03 eV
barrier: 3.35 ± 0.02 eV


reactant: CC#C/C(O)=C/C=O
product: CC#CC(=O)/C=C\O
reaction energy: -0.02 ± 0.01 eV
barrier: 0.16 ± 0.01 eV

reactant: CC#C/C(O)=C/C=O
product: C=C=C=C(O)CC=O
reaction energy: 1.00 ± 0.01 eV
barrier: 3.05 ± 0.01 eV

reactant: CC#C/C(O)=C/C=O
product: C/C=C1/O/C1=C\C=O
reaction energy: 1.24 ± 0.01 eV
barrier: 3.23 ± 0.01 eV


reactant: C[C@](O)(Cl)[C@](N)(Cl)C#CS
product: CC(O)(Cl)C(N)=C=C=S.Cl
reaction energy: 0.04 ± 0.03 eV
barrier: 0.93 ± 0.03 eV

reactant: C[C@](O)(Cl)[C@](N)(Cl)C#CS
product: C[C@](O)(Cl)[C@](N)(Cl)C=C=S
reaction energy: -0.69 ± 0.03 eV
barrier: 1.97 ± 0.03 eV

reactant: C[C@](O)(Cl)[C@](N)(Cl)C#CS
product: CC(=O)Cl.NC(Cl)=C=CS
reaction energy: 0.40 ± 0.03 eV
barrier: 2.19 ± 0.03 eV

reactant: C[C@](O)(Cl)[C@](N)(Cl)C#CS
product: C=C(O)Cl.NC(Cl)=C=CS
reaction energy: 1.29 ± 0.03 eV
barrier: 2.63 ± 0.03 eV


reactant: CC1=C(C)N(N)CC1N
product: CC1=NCC(N)=C1C.N
reaction energy: -0.96 ± 0.03 eV
barrier: 2.23 ± 0.09 eV

reactant: CC1=C(C)N(N)CC1N
product: Cc1ccn(N)c1C.N
reaction energy: -0.18 ± 0.03 eV
barrier: 2.78 ± 0.03 eV

reactant: CC1=C(C)N(N)CC1N
product: C/C(=N\N)[C@]1(C)C[C@H]1N
reaction energy: 0.52 ± 0.03 eV
barrier: 2.93 ± 0.09 eV

reactant: CC1=C(C)N(N)CC1N
product: CC1=C(C)C(N)C=N1.N
reaction energy: -0.44 ± 0.03 eV
barrier: 3.10 ± 0.03 eV


reactant: C#CC(=O)C=O.O=C1CSC1O
product: O=CC1=C=CO[C@]2(CS[C@H]2O)O1
reaction energy: 0.37 ± 0.04 eV
barrier: 1.31 ± 0.04 eV

reactant: C#CC(=O)C=O.O=C1CSC1O
product: O=CC(=O)/C=C/OC1SCC1=O
reaction energy: -1.52 ± 0.04 eV
barrier: 2.08 ± 0.04 eV

reactant: C#CC(=O)C=O.O=C1CSC1O
product: C=C(OC1SCC1=O)C(=O)C=O
reaction energy: -1.31 ± 0.04 eV
barrier: 2.33 ± 0.04 eV


reactant: CC(C)(N)CCC(N)=O
product: CC(C)(N)CCC(=N)O
reaction energy: 0.51 ± 0.03 eV
barrier: 2.00 ± 0.03 eV

reactant: CC(C)(N)CCC(N)=O
product: C=C(C)CCC(N)=O.N
reaction energy: 0.75 ± 0.03 eV
barrier: 3.19 ± 0.03 eV

reactant: CC(C)(N)CCC(N)=O
product: C=CC(C)(C)N.N[C]O
reaction energy: 2.90 ± 0.03 eV
barrier: 3.53 ± 0.03 eV

reactant: CC(C)(N)CCC(N)=O
product: CCC(C)(C)NC(N)=O
reaction energy: -0.27 ± 0.03 eV
barrier: 3.56 ± 0.03 eV

reactant: CC(C)(N)CCC(N)=O
product: CCC(C)(C)N.N=C=O
reaction energy: 0.74 ± 0.03 eV
barrier: 3.75 ± 0.03 eV

reactant: CC(C)(N)CCC(N)=O
product: C.CC(=N)CCC(N)=O
reaction energy: 0.50 ± 0.03 eV
barrier: 4.40 ± 0.03 eV

reactant: CC(C)(N)CCC(N)=O
product: C[C@]1(N)CC[C@H](N)OC1
reaction energy: 0.78 ± 0.03 eV
barrier: 4.79 ± 0.09 eV


reactant: OC1=CNC1Br
product: N=C/C(O)=C/Br
reaction energy: -1.13 ± 0.02 eV
barrier: 1.21 ± 0.02 eV

reactant: OC1=CNC1Br
product: Br.O=C1[C@@H]2N[C@H]12
reaction energy: 1.67 ± 0.02 eV
barrier: 1.75 ± 0.03 eV

reactant: OC1=CNC1Br
product: Br.OC1=CN=C1
reaction energy: 1.95 ± 0.02 eV
barrier: 2.03 ± 0.02 eV

reactant: OC1=CNC1Br
product: Br[C@H]1N[C@@H]2O[C@H]12
reaction energy: 0.40 ± 0.02 eV
barrier: 2.71 ± 0.02 eV

reactant: OC1=CNC1Br
product: O[C@]12CN1[C@H]2Br
reaction energy: 0.58 ± 0.02 eV
barrier: 3.35 ± 0.09 eV


reactant: CC1(N=O)CO1
product: CC1=NOCO1
reaction energy: -1.65 ± 0.02 eV
barrier: 1.72 ± 0.09 eV

reactant: CC1(N=O)CO1
product: CC(C[O-])=[N+]=O
reaction energy: 1.49 ± 0.09 eV
barrier: 1.87 ± 0.09 eV

reactant: CC1(N=O)CO1
product: CC(=O)CN=O
reaction energy: -0.89 ± 0.02 eV
barrier: 2.27 ± 0.09 eV

reactant: CC1(N=O)CO1
product: C=C(CO)N=O
reaction energy: -0.41 ± 0.02 eV
barrier: 2.90 ± 0.02 eV


reactant: CS[C@]12N=C(Br)CN1[C@H]2C=O
product: CSC1(/C=C\O)N=CC(Br)=N1
reaction energy: -0.79 ± 0.03 eV
barrier: 1.45 ± 0.03 eV

reactant: CS[C@]12N=C(Br)CN1[C@H]2C=O
product: CSC1=N[C@@H](Br)C=N[C@H]1C=O
reaction energy: -0.86 ± 0.03 eV
barrier: 1.94 ± 0.03 eV


reactant: CC(C)N(C)C(=O)N(C)C
product: CC(C)/N=C(\[O-])[N+](C)(C)C
reaction energy: 0.88 ± 0.03 eV
barrier: 3.45 ± 0.03 eV

reactant: CC(C)N(C)C(=O)N(C)C
product: C=CC.CNC(=O)N(C)C
reaction energy: 0.78 ± 0.03 eV
barrier: 3.70 ± 0.03 eV

reactant: CC(C)N(C)C(=O)N(C)C
product: CN(C)C=O.CN=C(C)C
reaction energy: 0.92 ± 0.03 eV
barrier: 3.98 ± 0.03 eV

reactant: CC(C)N(C)C(=O)N(C)C
product: CCCN(C)C(=O)N(C)C
reaction energy: 0.05 ± 0.03 eV
barrier: 4.61 ± 0.03 eV

reactant: CC(C)N(C)C(=O)N(C)C
product: CCC(C)N(C)C(=O)NC
reaction energy: -0.34 ± 0.03 eV
barrier: 4.68 ± 0.09 eV


reactant: CS[C@H](N)[C@@H](C)CCl
product: C/C(=C\N)CCl.CS
reaction energy: 0.81 ± 0.02 eV
barrier: 2.47 ± 0.02 eV

reactant: CS[C@H](N)[C@@H](C)CCl
product: C=C(C)C(N)SC.Cl
reaction energy: 0.77 ± 0.02 eV
barrier: 2.66 ± 0.02 eV

reactant: CS[C@H](N)[C@@H](C)CCl
product: CS[C@@H](C)[C@H](N)CCl
reaction energy: 0.02 ± 0.02 eV
barrier: 3.80 ± 0.03 eV